Isomers by computed energy, kJ/mol (gas phase, electronic energies; best shapes found; ±2 kJ/mol)

CCC(=N)CPC=O < CCC1=NOCPC1 < C=PC/C(CC)=N\O < C=PCC(CC)N=O
0, 110, 126, 213

---

CNO/C=C(\O)C(C)=O ≈ CNOCC(=O)C(C)=O < CNO/C=C(/O)C(C)=O
0, 0, 13

---

S=C(Br)c1c[nH]cn1 < S=C(Br)C1=NC=NC1 < S=C(Br)C1=NCN=C1 < S=C=C1N=CNC1Br
0, 83, 84, 110

---

C#CC1(C(=C)F)COC=N1 < C#CC1=NC(/C=C/F)OC1 < C#C[C@]12CO[C@H](C=C1F)N2
0, 19, 46

---

C/C(=C/N[SiH3])CN < C/C(CN)=C(/N)[SiH3] < CC(CN)C(=N)[SiH3] < C/C(CN)=C(/[NH3+])[SiH2-]
0, 58, 65, 249

---

CS[C@H](C)C(=N)[C@H](C)[SiH3] < CC/C(N)=C(\C[SiH3])SC < CS/C(C)=C(\N)C(C)[SiH3]
0, 1, 8